Loss of ammonia, calculated reaction energy and barrier (gas phase, electronic energies; products apart; closed-shell steps only; ±3 kJ/mol)

reaction energy, barrier in kJ/mol
CC(N)(O)/C(O)=C\O | C/C(O)=C(/O)C=O.N | 1 | 122
C#CNC(N)(CO)N=C | C#C/N=C(\CO)N=C.N | 55 | 177
CSC(C)S/C=C/C(N)N | CSC(C)S/C=C/C=N.N | 44 | 244
CC1=C(CN)NN1 | C=C1NN=C1C.N | 19 | 252
COC/C=N/C(N)N | CO/C=C/N=C/N.N | 19 | 279
C#CC(C#C)=NC(C)N | C#CC(C#C)=NC=C.N | 71 | 303
C#CN(N)CC(Cl)CC | C#C/N=C\C(Cl)CC.N | -51 | 305
CC[C@H]1C[C@H](C)[C@](C)(N)C1 | C=C1C[C@@H](CC)C[C@@H]1C.N | 71 | 312
C=C=C(Br)CCC(C)(N)CC | C=C=C(Br)CC/C(C)=C\C.N | 63 | 317
C[C@H](N)OC[C@H](O)Cl | C=COCC(O)Cl.N | 88 | 356